C[Si](C)(C)c1ccccc1 with 6 partners: lowest computed barriers found (gas phase, no zero-point energy; relative to separate molecules; ±0.8 kcal/mol)

| partner | products | barrier (kcal/mol) | reaction energy (kcal/mol) |
|---|---|---|---|
| borane | BC1C=C([Si](C)(C)C)C=CC1 | 10.8 | -0.9 |
| phosphaethene | C[Si](C)(C)C1=C[C@@H]2C=C[C@H]1PC2 | 17.8 | -9.4 |
| hydrogen bromide | C[Si](C)(C)[C@@H]1C=CC=C[C@H]1Br | 31.7 | 11.2 |
| formonitrile oxide | C[Si](C)(C)[C@]12C=C[C@H](C=C1)C=[N+]2[O-] | 39.1 | 10.1 |
| hydrogen chloride | C[Si](C)(C)[C@@H]1C=CC=C[C@H]1Cl | 39.8 | 14.6 |
| hydrogen cyanide | C[Si](C)(C)C1=C[C@@H]2C=C[C@H]1N=C2 | 43.6 | 20.4 |